Calculated reaction energies (gas phase, no zero-point energy; reactants and products apart; closed-shell steps only; ±0.4 kcal/mol)

reactant: COCC(C)Cl.S
product: CC(Cl)CS.CO
reaction energy: -4.4 kcal/mol

reactant: COC(=O)C(C)Cl.S
product: CO[C@@](O)(S)[C@H](C)Cl
reaction energy: +4.0 kcal/mol

reactant: COC(=O)C(C)Cl.S
product: CO[C@@](O)(S)[C@@H](C)Cl
reaction energy: +5.0 kcal/mol

reactant: COC(=O)C(C)Cl.S
product: CC(Cl)C(=O)S.CO
reaction energy: +10.0 kcal/mol

reactant: CC(=O)CCCCl.S
product: CC(O)(S)CCCCl
reaction energy: -6.7 kcal/mol

reactant: CC(=O)CCCCl.S
product: CC(=O)CCCS.Cl
reaction energy: -1.6 kcal/mol

reactant: CC(=O)CCCCl.S
product: C.O=C(S)CCCCl
reaction energy: -3.5 kcal/mol

reactant: CC(=O)CCCCl.S
product: CC(=O)S.CCCCl
reaction energy: -1.5 kcal/mol

reactant: BO.CC(Cl)Cl
product: OBCC(Cl)Cl.[H][H]
reaction energy: +2.8 kcal/mol

reactant: BO.CC(Cl)Cl
product: CC(Cl)(Cl)BO.[H][H]
reaction energy: +0.6 kcal/mol

reactant: BO.CC(Cl)Cl
product: CCCl.OBCl
reaction energy: -39.2 kcal/mol

reactant: BO.CCCCl
product: OBCCCCl.[H][H]
reaction energy: +3.0 kcal/mol

reactant: BO.CCCCl
product: [OH2+][BH2-]CCCCl
reaction energy: +23.0 kcal/mol

reactant: BO.CCCCl
product: CC([BH2-][OH2+])CCl
reaction energy: +16.6 kcal/mol

reactant: BO.CCCCl
product: CCC.OBCl
reaction energy: -37.1 kcal/mol

reactant: BO.CC(S)Cl
product: OBCC(S)Cl.[H][H]
reaction energy: +2.4 kcal/mol

reactant: BO.CC(S)Cl
product: [OH2+][BH2-]CC(S)Cl
reaction energy: +15.7 kcal/mol